Calculated reaction path (gas phase, electronic energies; from a machine-learned potential, ±0.7 kcal/mol)

S=CC1CO1 → C=[O+]/C=C/[S-] (ring opening)

Reactant (Å):
C 0.950 -0.419 0.791
S 1.652 0.007 2.179
C -0.366 0.061 0.343
C -0.547 0.385 -1.081
O -1.064 -0.823 -0.545
H 1.441 -1.091 0.090
H -0.982 0.561 1.080
H 0.289 0.267 -1.758
H -1.286 1.130 -1.349

Transition state (Å), 40.9 kcal/mol above it:
C 0.848 -0.206 0.863
S 1.516 0.304 2.284
C -0.522 -0.167 0.622
C -0.424 0.220 -1.401
O -1.055 -0.636 -0.552
H 1.457 -0.655 0.080
H -1.233 0.151 1.375
H 0.109 -0.206 -2.235
H -0.611 1.273 -1.284

Product (Å), at 30.1 kcal/mol:
C 0.690 0.429 1.040
S 1.121 0.764 2.608
C -0.502 -0.195 0.723
C -0.295 -0.262 -1.644
O -0.914 -0.501 -0.508
H 1.366 0.705 0.236
H -1.213 -0.501 1.472
H -0.821 -0.607 -2.514
H 0.653 0.248 -1.663

Changing bonds at start, saddle and product (Å; atoms numbered as listed): C3–C4 1.47, 2.06, 2.38


CCC1=C(C)NCC(=O)C1 → CCC1=C(C)[NH2+]CC([O-])=C1 (hydrogen shift)

Reactant (Å):
C -2.184 -0.404 -1.443
C -1.774 0.616 -0.379
C -0.480 0.258 0.285
C 0.704 0.864 0.095
C 0.973 2.078 -0.734
N 1.829 0.352 0.777
C 1.974 -1.096 0.727
C 0.677 -1.797 1.081
O 0.619 -3.002 1.159
C -0.502 -0.881 1.278
H -1.455 -0.419 -2.252
H -3.160 -0.163 -1.864
H -2.236 -1.409 -1.024
H -2.557 0.670 0.383
H -1.718 1.605 -0.831
H 0.063 2.520 -1.127
H 1.479 2.834 -0.129
H 1.629 1.838 -1.573
H 2.682 0.817 0.507
H 2.743 -1.424 1.425
H 2.246 -1.457 -0.272
H -1.416 -1.468 1.232
H -0.408 -0.471 2.292

Transition state (Å), 44.8 kcal/mol above it:
C -2.178 -0.486 -1.503
C -1.843 0.548 -0.430
C -0.558 0.235 0.271
C 0.614 0.884 0.087
C 1.014 2.043 -0.754
N 1.579 0.297 0.987
C 1.868 -1.120 0.663
C 0.561 -1.838 1.054
O 0.543 -3.042 1.247
C -0.490 -0.859 1.246
H -1.415 -0.492 -2.281
H -3.139 -0.271 -1.968
H -2.220 -1.485 -1.071
H -2.641 0.568 0.315
H -1.802 1.544 -0.874
H 0.143 2.469 -1.246
H 1.469 2.830 -0.147
H 1.732 1.769 -1.529
H 2.394 0.867 1.180
H 2.685 -1.486 1.279
H 2.097 -1.236 -0.395
H -1.422 -1.248 1.638
H 0.740 -0.022 1.839

Product (Å), at 34.6 kcal/mol:
C -2.161 -0.181 -1.670
C -1.848 0.557 -0.370
C -0.565 0.070 0.253
C 0.607 0.724 0.019
C 0.899 2.023 -0.649
N 1.709 0.195 0.854
C 1.810 -1.292 0.785
C 0.502 -1.894 1.314
O 0.582 -3.008 1.847
C -0.633 -1.108 1.053
H -1.394 0.014 -2.419
H -3.123 0.132 -2.075
H -2.194 -1.255 -1.497
H -2.651 0.383 0.347
H -1.814 1.630 -0.550
H 0.055 2.316 -1.267
H 1.081 2.837 0.062
H 1.767 1.965 -1.312
H 2.589 0.634 0.602
H 2.646 -1.623 1.395
H 1.961 -1.552 -0.263
H -1.601 -1.512 1.311
H 1.506 0.415 1.840

Bond lengths, start to saddle to product (Å; atoms in order): C10–H23 1.10, 1.60, 2.74; N6–H23 2.82, 1.24, 1.03


CSC1OC/C1=N\CO → C=O.CSC1OCC1=N (loss of formaldehyde)

Reactant (Å):
C -0.625 -3.207 -1.373
S 0.451 -2.151 -0.385
C -0.358 -0.593 -0.736
O -1.677 -0.447 -0.157
C -1.242 0.570 0.774
C 0.136 0.530 0.141
N 1.237 1.127 0.219
C 1.353 2.178 1.213
O 1.998 3.293 0.661
H -1.649 -3.144 -1.014
H -0.577 -2.926 -2.424
H -0.263 -4.225 -1.258
H -0.381 -0.410 -1.811
H -1.294 0.230 1.808
H -1.794 1.502 0.651
H 0.385 2.537 1.572
H 1.916 1.764 2.054
H 2.745 2.964 0.154

Transition state (Å), 48.6 kcal/mol above it:
C -0.405 -2.979 -1.753
S 0.555 -2.079 -0.519
C -0.306 -0.516 -0.646
O -1.650 -0.504 -0.107
C -1.285 0.387 0.975
C 0.104 0.464 0.415
N 1.164 1.100 0.677
C 1.314 2.441 1.412
O 2.022 3.009 0.419
H -1.451 -3.010 -1.463
H -0.292 -2.524 -2.734
H -0.008 -3.991 -1.780
H -0.293 -0.151 -1.675
H -1.371 -0.090 1.952
H -1.845 1.322 0.952
H 0.315 2.856 1.609
H 1.837 2.247 2.357
H 1.956 1.612 -0.003

Product (Å), at 13.5 kcal/mol:
C -0.449 -3.178 -1.913
S 0.495 -2.303 -0.650
C -0.364 -0.736 -0.740
O -1.690 -0.715 -0.174
C -1.303 0.179 0.900
C 0.090 0.246 0.327
N 1.132 0.864 0.661
C 1.507 3.552 1.791
O 2.032 4.322 1.027
H -1.497 -3.217 -1.633
H -0.331 -2.697 -2.882
H -0.051 -4.188 -1.964
H -0.373 -0.373 -1.770
H -1.376 -0.295 1.878
H -1.868 1.111 0.881
H 0.416 3.425 1.826
H 2.090 2.940 2.494
H 1.905 0.654 0.030

Changing bonds at start, saddle and product (Å; atoms numbered as listed): N7–C8 1.45, 1.54, 2.94; O9–H18 0.96, 1.46, 3.80; N7–H18 2.38, 1.16, 1.02